Lowest calculated barriers found (gas phase, no zero-point energy; relative to separate molecules; products apart, ions in contact; closed-shell steps only; machine-learned potential)

**C=CSCC1C[BH2-][NH2+]1**
  BNC(C)CSC=C   activation energy 67.4 ± 0.6 kcal/mol; reaction energy -24.4 ± 0.6 kcal/mol
  C=CSCC1[NH2+][BH-]1C   activation energy 88.7 ± 2.1 kcal/mol; reaction energy -7.7 ± 0.6 kcal/mol
  BNC=C.C=CSC   activation energy 96.4 ± 0.6 kcal/mol; reaction energy -4.3 ± 0.6 kcal/mol

* * *

**C=C=C(C)C=C.O=C(S)Cl**
  C=C=C(C)C(C)OC(=S)Cl   activation energy 24.2 ± 0.8 kcal/mol; reaction energy -8.0 ± 0.7 kcal/mol
  C=C1OC(S)(Cl)CC=C1C   activation energy 31.2 ± 0.7 kcal/mol; reaction energy -31.9 ± 0.7 kcal/mol
  C=CC(C)(Cl)C(=C)C(=O)S   activation energy 31.6 ± 0.7 kcal/mol; reaction energy -28.8 ± 0.7 kcal/mol
  C=C1C(C)=CCOC1(S)Cl   activation energy 31.9 ± 0.7 kcal/mol; reaction energy -27.2 ± 0.7 kcal/mol
  C=CC(C)C(=C)OC(=S)Cl   activation energy 33.1 ± 0.7 kcal/mol; reaction energy -12.9 ± 0.7 kcal/mol
  C=CC(=C)C(=C)C(O)(S)Cl   activation energy 34.0 ± 0.8 kcal/mol; reaction energy -11.5 ± 0.7 kcal/mol
  C=C=C(C)CCOC(=S)Cl   activation energy 34.5 ± 0.7 kcal/mol; reaction energy -5.5 ± 0.7 kcal/mol
  C#C[C@@](C)(C=C)[C@](O)(S)Cl   activation energy 45.3 ± 0.7 kcal/mol; reaction energy 4.2 ± 0.7 kcal/mol

* * *

**COC(=O)CC(C(=O)[O-])C(C)C**
  CO/C([O-])=C/C(C(=O)O)C(C)C   activation energy 17.7 ± 0.5 kcal/mol; reaction energy 10.5 ± 0.5 kcal/mol
  COC(=O)C/C(=C(/[O-])O)C(C)C   activation energy 53.0 ± 0.5 kcal/mol; reaction energy 23.2 ± 0.5 kcal/mol
  C[CH-]C(CC(=O)OC)C(=O)OC   activation energy 105.5 ± 0.7 kcal/mol; reaction energy 70.6 ± 0.6 kcal/mol
  CC(C)C1COC1=O.CO[C-]=O   activation energy 106.3 ± 0.7 kcal/mol; reaction energy 63.0 ± 0.6 kcal/mol

* * *

**CCP1C[C@@H]2N(C)N2C[C@H]1C**
  C=N[C@H]1CP(CC)[C@H](C)CN1   activation energy 53.5 ± 0.8 kcal/mol; reaction energy -27.2 ± 0.8 kcal/mol